Calculated reactions, lowest barriers found (gas phase, no zero-point energy; relative to separate molecules; closed-shell steps only)

reactant: C1=CCC=C1.COCOCC(=O)O
product: COCOC[C@]1(O)O[C@@H]2C=C[C@H]1C2
reaction energy: 0.05 ± 0.02 eV
barrier: 1.54 ± 0.02 eV

reactant: C1=CCC=C1.COCOCC(=O)O
product: COCOCC(O)(O)C1C=CC=C1
reaction energy: -0.19 ± 0.02 eV
barrier: 1.58 ± 0.02 eV

reactant: C1=CCC=C1.COCOCC(=O)O
product: COCO[C@H](C(=O)O)[C@@H]1C=CCC1
reaction energy: -1.03 ± 0.02 eV
barrier: 2.01 ± 0.02 eV

reactant: C1=CCC=C1.COCOCC(=O)O
product: O=C(O)COCOCC1C=CCC1
reaction energy: -0.86 ± 0.02 eV
barrier: 2.51 ± 0.09 eV

reactant: C1=CCC=C1.COCOCOC(F)(F)F
product: COCOC(OC(F)(F)F)C1CC=CC1
reaction energy: -0.96 ± 0.05 eV
barrier: 3.94 ± 0.05 eV

reactant: C1=CCC=C1.COCOCC(C)=O
product: C=C(COCOC)OC1C=CCC1
reaction energy: -0.05 ± 0.02 eV
barrier: 1.87 ± 0.02 eV

reactant: C1=CCC=C1.COCOCC(C)=O
product: C=C(COCOC)OC1CC=CC1
reaction energy: 0.03 ± 0.02 eV
barrier: 1.96 ± 0.02 eV

reactant: C1=CCC=C1.COCOCC(C)=O
product: COCO[C@H](C(C)=O)[C@H]1C=CCC1
reaction energy: -0.89 ± 0.02 eV
barrier: 2.11 ± 0.09 eV

reactant: C1=CCC=C1.COCOCC(C)=O
product: COCOCC(=O)CC1C=CCC1
reaction energy: -0.82 ± 0.02 eV
barrier: 2.32 ± 0.02 eV

reactant: C1=CCC=C1.COCOCC(C)=O
product: COCOC[C@H](C)O[C@@H]1C=C=CC1
reaction energy: 2.83 ± 0.09 eV
barrier: 4.81 ± 0.09 eV